Computed reactions and their energies (gas phase, electronic energies; reactants and products apart; closed-shell steps only; from a machine-learned potential)

Reactions of C=C(P)CC(C)[Si](C)(C)O

| product | reaction energy (kcal/mol) |
|---|---|
| C[C@H](C[C@H]1CP1)[Si](C)(C)O | -4.8 ± 0.7 |
| C[C@H](C[C@@H]1CP1)[Si](C)(C)O | -4.8 ± 0.7 |
| C=C(C)P.C=C[Si](C)(C)O | +20.2 ± 0.7 |
| CC(=P)CC(C)[Si](C)(C)O | -4.7 ± 0.7 |
| C.C=C(P)CC(C)[Si](C)=O | +38.0 ± 0.7 |
| C=C(P)CCC.C[Si](C)=O | +37.9 ± 0.7 |

Reactions of C[C@H](CN)[C@@H](O)C=N

| product | reaction energy (kcal/mol) |
|---|---|
| C[C@@H]1CN[C@@H](N)[C@@H]1O | -5.5 ± 0.6 |
| C/C=C/N.N/C=C\O | +23.9 ± 0.6 |
| C=C(C)C(O)C=N.N | +14.5 ± 0.6 |
| C[C@H](CN)[C@H]1O[C@@H]1N | +13.4 ± 0.6 |
| C/C(=C\C=N)CN.O | +12.5 ± 0.6 |
| CC(C=O)CN.[C-]#[NH+].[H][H] | +53.3 ± 0.6 |
| C=N.CCC(O)C=N | +23.6 ± 0.6 |

Reactions of C=NP(/C=N/C)OC#CCCl

| product | reaction energy (kcal/mol) |
|---|---|
| C=NP(/C=N/C)C(=C=O)CCl | -28.7 ± 0.8 |
| C=NP=C=NC.O=C=CCCl | +3.9 ± 0.8 |
| C=NC1N(C)P1OC#CCCl | +6.7 ± 0.8 |

Reactions of C#CCCCCON

| product | reaction energy (kcal/mol) |
|---|---|
| C=C=C.C=CCON | +25.4 ± 0.6 |

Reactions of CCN(C#CCl)C(F)OS

| product | reaction energy (kcal/mol) |
|---|---|
| CCN1[C][C@H](Cl)SO[C@H]1F | -11.4 ± 0.7 |
| C=C.FC(N=C=CCl)OS | +8.8 ± 0.7 |
| CCC(Cl)=C=NC(F)OS | -21.4 ± 0.7 |

Reactions of CC1=C(C#N)C(O)PCC1

| product | reaction energy (kcal/mol) |
|---|---|
| CC1=C(C#N)C=PCC1.O | +4.0 ± 0.7 |
| CC(=C=C=N)CCPC=O | +50.1 ± 0.7 |
| C[C@H]1CCP[C@@H]2O[C@]12C#N | +17.3 ± 0.7 |
| C/C(=C\C#N)CCPC=O | +11.3 ± 0.7 |
| CC1=CCPC(O)C1=C=N | +24.0 ± 0.7 |

Reactions of C=C1OC1CC.[C]1C=P[SiH2]O1

| product | reaction energy (kcal/mol) |
|---|---|
| CCC1[O+]=C1CC1=C[P-][SiH2]O1 | -45.6 ± 2.1 |
| C=C1O[C@]1(CC)[C@H]1C=P[SiH2]O1 | -72.2 ± 2.1 |

Reactions of C=C(N)/C(=N/OC)OC(C)[SiH3]

| product | reaction energy (kcal/mol) |
|---|---|
| CO/N=C1\O[C@H](C)[SiH2][C@@]1(C)N | -15.3 ± 0.8 |
| C=C(N)/C(O)=N/OC.C=C[SiH3] | +5.4 ± 0.8 |
| C=C(N)C(=O)NOC.CC=[SiH2] | +24.1 ± 0.8 |
| CON[C@]1(O[C@H](C)[SiH3])CC1=N | +39.2 ± 0.8 |
| C=C(N)C(=N)OC(C)[SiH2]OC | -69.8 ± 0.8 |
| CONC1=C(N)C[SiH2]C(C)O1 | -8.4 ± 0.8 |
| CO/N=C(\OC(C)[SiH3])C(C)=N | -3.0 ± 0.8 |

Reactions of CC[C@]1(C(C)C)O[C@]1(N)S

| product | reaction energy (kcal/mol) |
|---|---|
| CCC(O)(C(N)=S)C(C)C | -29.2 ± 0.7 |
| CC[C@]1(C(C)C)O[C@]1([NH3+])[S-] | +22.7 ± 0.7 |
| CCC(S)(C(N)=O)C(C)C | -35.2 ± 0.7 |
| CCC1(C(C)C)OC1=N.S | +16.7 ± 0.7 |
| C/C=C(\C(C)C)C(N)(O)S | -7.8 ± 0.7 |

Reactions of C[C@]1(SS)CCC(=S)[C@]1(C)N

| product | reaction energy (kcal/mol) |
|---|---|
| C[C@]1(SS)CC=C(S)[C@]1(C)N | +3.7 ± 0.8 |
| CC[C@]1(C)SSC(=S)[C@]1(C)N | -6.2 ± 0.8 |
| CC(=N)C(=S)CCC(C)SS | +12.0 ± 0.8 |

Reactions of C=C(C)C/C(C)=C/C

| product | reaction energy (kcal/mol) |
|---|---|
| C=CC1(C)CC1(C)C | +8.6 ± 0.3 |
| C=C1C[C@H](C)[C@@H](C)C1 | -14.1 ± 0.3 |
| C=C1C[C@H](C)C[C@H]1C | -13.3 ± 0.3 |
| C#CC.C=C(C)CC | +37.0 ± 0.3 |

Reactions of C/C=C(\C)O.Cc1cc(S)co1

| product | reaction energy (kcal/mol) |
|---|---|
| CC(=O)[C@H](C)[C@@H]1C(S)=CO[C@H]1C | -16.0 ± 0.8 |
| C=C(O)[C@H](C)[C@]1(C)CC(S)=CO1 | -7.8 ± 0.8 |